Isomers by computed energy, kJ/mol (electronic energies, gas phase; best shapes found; ±3 kJ/mol)

C=C(C=N)C(=C)C(C)O  0
C=C=C(/C=C\N)C(C)O  41
C=C1C([C@@H](C)O)=C[C@@H]1N  47
C=C=C(/C=C/N)C(C)O  49
C[C@@H](O)[C@@]12C=C(N)[C@@H]1C2  97

---

C#CC1=C=CSC(=O)CC1  0
C#CC#CCSC(=O)C=C  6
C=C=C=C=CSC(=O)C=C  22
C#CC(=C=C)OC(=S)C=C  89
C#CC#C/C=[S+]\[C-](O)C=C  169
C=CC12C=C=C=C(CS1)O2  271

---

C=[PH](O)/N=C(/S)Br  0
CPN(O)C(=S)Br  98
ON1PCC1(S)Br  154
O[NH+]1PCC1([S-])Br  199
[O-][NH+]1PCC1(S)Br  264

---

COc1ccc(NC(=O)NF)cc1  0
COc1ccc(N/C(O)=N\F)cc1  38
COc1ccc(/N=C(\O)NF)cc1  72
COc1ccc([NH2+]/C([O-])=N/F)cc1  119
COC1=CC/C(=N/C(=O)NF)C=C1  132